Computed reactions, easiest found (electronic energies, gas phase; relative to separate molecules; products apart, ions in contact; closed-shell steps only; machine-learned potential)

From C[C@H](N)O[C@@](C)(N)Br

| product | barrier (kJ/mol) | reaction energy (kJ/mol) |
|---|---|---|
| CC(N)=O.CC=[NH2+].[Br-] | 10 ± 2 | -34 ± 2 |
| Br.C=C(N)OC(C)N | 86 ± 2 | 107 ± 2 |
| CC(=N)O.CC=[NH2+].[Br-] | 260 ± 2 | 43 ± 2 |
| CC(=N)Br.CC(N)O | 261 ± 2 | 70 ± 2 |

From C=C=C1CC1=C.FC1ONSS1

| product | barrier (kJ/mol) | reaction energy (kJ/mol) |
|---|---|---|
| C=CC1=C(CN2OC(F)SS2)C1 | 192 ± 4 | -130 ± 4 |

From C[C@H](S)[C@]1(N)CCS1

| product | barrier (kJ/mol) | reaction energy (kJ/mol) |
|---|---|---|
| CC(S)C(=N)CCS | 140 ± 2 | 1 ± 2 |
| CCSC(=N)C(C)S | 415 ± 3 | -12 ± 2 |

From C#CCC(Br)C[O-]

| product | barrier (kJ/mol) | reaction energy (kJ/mol) |
|---|---|---|
| C#C/C=C/CO.[Br-] | 42 ± 2 | -121 ± 2 |
| [CH-]=C1CC(Br)CO1 | 58 ± 2 | 38 ± 2 |
| BrC1C[C-]=COC1 | 70 ± 2 | 7 ± 2 |
| [C-]#CCC(Br)CO | 97 ± 2 | 3 ± 2 |
| C#CCCC=O.[Br-] | 130 ± 3 | -194 ± 3 |

From CO[C@]1(N)[C@H](C)[C@H]1Cl

| product | barrier (kJ/mol) | reaction energy (kJ/mol) |
|---|---|---|
| C/C=C/C(=N)OC.Cl | 127 ± 2 | -40 ± 2 |

From COC1COCN(CN)C1

| product | barrier (kJ/mol) | reaction energy (kJ/mol) |
|---|---|---|
| C=N.COC1CNCOC1 | 240 ± 3 | 94 ± 3 |
| C=C(CN(CN)CO)OC | 368 ± 3 | 14 ± 3 |
| COC(C)CO/C=N\CN | 369 ± 9 | 3 ± 3 |
| COC(C)CO/C=N/CN | 383 ± 9 | -6 ± 3 |
| COC1[CH-][OH+]CN(CN)C1 | 412 ± 3 | 349 ± 3 |

From O=C(Br)CC(O)C(=O)O

| product | barrier (kJ/mol) | reaction energy (kJ/mol) |
|---|---|---|
| Br.O=C1CC(O)C(=O)O1 | 163 ± 3 | 36 ± 3 |
| Br.O=C=CC(O)C(=O)O | 187 ± 3 | 131 ± 3 |
| C=C(O)Br.O=CC(=O)O | 208 ± 3 | 172 ± 3 |
| O=C1O[C@](O)(Br)C[C@@H]1O | 230 ± 3 | 33 ± 3 |
| O=C(Br)CC1OC1(O)O | 231 ± 3 | 134 ± 3 |
| O.O=CCC(=O)Br.[C-]#[O+] | 254 ± 3 | 132 ± 3 |
| O=C(O)[C@H]1C[C@](O)(Br)O1 | 260 ± 3 | 91 ± 3 |
| OC1=C(O)OC(O)(Br)C1 | 291 ± 3 | 141 ± 3 |
| O=C(Br)CCO.O=C=O | 335 ± 3 | -19 ± 3 |
| CC(=O)Br.O=CC(=O)O | 424 ± 3 | 84 ± 3 |

From C=C(OC)C(C)OCC

| product | barrier (kJ/mol) | reaction energy (kJ/mol) |
|---|---|---|
| C/C=C(\C)OC.CC=O | 228 ± 2 | 26 ± 2 |
| C=CC(=C)OC.CCO | 294 ± 2 | 69 ± 2 |
| C=C.C=C(OC)C(C)O | 300 ± 2 | 77 ± 2 |
| CCOC(C)C(=O)CC | 337 ± 2 | -80 ± 2 |
| C=CC(C)OCC.C=O | 355 ± 2 | 69 ± 2 |
| C.C=C1O[C@H](C)O[C@@H]1C | 375 ± 9 | -35 ± 2 |
| CO[C@]1(C)CCO[C@@H]1C | 383 ± 2 | -53 ± 2 |
| C=C1CCOC1C.CO | 411 ± 2 | 22 ± 2 |

From C[C@H](N)SC[C@@H](S)Cl

| product | barrier (kJ/mol) | reaction energy (kJ/mol) |
|---|---|---|
| CC=N.SCC(S)Cl | 168 ± 2 | 75 ± 2 |
| CC(N)SCC=S.Cl | 190 ± 2 | 67 ± 2 |
| CSC(C)N.S=CCl | 333 ± 9 | 89 ± 2 |

From CC(C)N=C=C=NC(=S)Br

| product | barrier (kJ/mol) | reaction energy (kJ/mol) |
|---|---|---|
| CC(C)[N-]C(Br)=C=NC#[S+] | 69 ± 3 | 16 ± 9 |
| CC(C)N=C=C1N=C(Br)S1 | 74 ± 9 | -61 ± 3 |
| CC(C)=[N+]=C=C/N=C(\[S-])Br | 154 ± 3 | -30 ± 3 |

From C[C@H]1C[C@@]1(C)N=C=S

| product | barrier (kJ/mol) | reaction energy (kJ/mol) |
|---|---|---|
| C=CC/C(C)=N\C=S | 190 ± 2 | 48 ± 2 |
| C=C(C)C(C)SC#N | 241 ± 2 | -9 ± 2 |
| C=C(C)C(C)N=C=S | 267 ± 2 | -25 ± 2 |

From CC(S)C(C)(C)C#N

| product | barrier (kJ/mol) | reaction energy (kJ/mol) |
|---|---|---|
| CC(C)=C=N.CC=S | 233 ± 2 | 206 ± 2 |
| CC1SN[C]C1(C)C | 257 ± 2 | 175 ± 2 |
| C=CS.CC(C)=C=N | 298 ± 2 | 217 ± 2 |
| C=CC(C)(C)C#N.S | 304 ± 2 | 93 ± 2 |
| CC(C)C#N.CC=S | 329 ± 2 | 94 ± 2 |
| CC=C(C)C.N#CS | 351 ± 2 | 119 ± 2 |
| CC(C)C(C)(S)C#N | 395 ± 2 | 11 ± 2 |
| CC1(C)C(=N)CC1S | 431 ± 3 | 84 ± 2 |
| C[C@H](S)[C@]1(C)CC1=N | 475 ± 2 | 155 ± 2 |